Calculated reactions (gas phase, electronic energies; closed-shell steps only; ±0.02 eV)

O=c1ccoc([CH2:1][C:2](=O)[OH:3])c1>>O=[C:2]=[O:3].O=c1ccoc([CH3:1])c1
broken C1–C2, O3–H4; formed C1–H4
barrier 3.25 eV

O=C(O)[CH2:3]c1c[c:1](=O)[cH:2]co1>>O=C(O)/[CH:3]=C(/C=[C:1]=O)OC=[CH2:2]
broken C1–C2, C3–H4; formed C2–H4
barrier 4.28 eV

O=c1cc(CC(=[O:3])[OH:4])o[cH:1][cH:2]1>>O=C1C=C2CC(=[O:4])[O:3][CH:2]1[CH2:1]O2
broken O4–H5; formed C1–H5, C2–O3
barrier 4.41 eV